Easiest calculated reactions found for C=C/C=C/CC=C, by partner (gas phase, electronic energies; relative to separate molecules; closed-shell steps only; machine-learned potential, ±0.6 kcal/mol)

| partner | products | barrier (kcal/mol) | reaction energy (kcal/mol) |
|---|---|---|---|
| water | C=CCC(O)/C=C\C | 56 | -10 |
| nitrone | C=CC/C=C/C1CCN(C)O1 | 14 | -27 |
| hydrazine | C=CCC(/C=C\C)NN | 37 | -17 |
| ammonia | C=C/C=C/CC(C)N | 57 | -17 |
| hydrogen chloride | C=CC/C=C/C(C)Cl | 33 | -17 |
| phosphaethene | C=CCC1C=CCPC1 | 10 | -45 |